Easiest reactions found, calculated (gas phase, no zero-point energy; relative to separate molecules; closed-shell steps only; ±0.7 kcal/mol)

reaction, barrier, reaction energy (kcal/mol)
CC1=C(S)CO1.CN1CC=C1F>>CN1CC[C@@]1(F)[C@@]1(C)OCC1=S,14,-41
CC1=C(S)CO1.CN1CC=C1F>>CN1C[C@@H]([C@@]2(C)OCC2=S)[C@@H]1F,25,-40
CCCC1=NCC(C)N[SiH2]1>>C=CC/N=C(/CCC)[SiH2]N,76,+15
CCCC1=NCC(C)N[SiH2]1>>C=NC(CCC)[SiH2]/N=C\C,79,+21
CCCC1=NCC(C)N[SiH2]1>>C/C=N/[SiH2]/C(CCC)=N\C,103,+18
CCCC1=NCC(C)N[SiH2]1>>C/C=N\[SiH2]/C(CCC)=N\C,105,+20